Computed reactions and their energies (gas phase, no zero-point energy; products apart; ±0.7 kcal/mol)

reactant: CC([O:3][CH:2](C=[CH2:1])OC(F)(F)F)=[NH:4]
product: CC(=[O:3])[NH:4][CH2:1]/C=[CH:2]/OC(F)(F)F
bonds: broken C2–O3; formed C1–N4
reaction energy: -13.0 kcal/mol

reactant: C=[CH:1][CH:2](OC(F)(F)F)[O:3]C(C)=[NH:4]
product: C=[C:1]=[CH:2]OC(F)(F)F.CC(=[O:3])[NH2:4]
bonds: broken C1–H5, C2–O3; formed N4–H5
reaction energy: 21.8 kcal/mol

reactant: C[C:3](O[CH:2](C=[CH2:1])OC(F)(F)F)=[NH:4]
product: C[C:3]1([NH2:4])O[C:2](OC(F)(F)F)=C[CH2:1]1
bonds: broken C2–H5; formed C1–C3, N4–H5
reaction energy: -3.9 kcal/mol

reactant: C=CC(OC(C)=[NH:1])O[C:2](F)(F)[F:3]
product: C=CC1OC(C)=[N:1][C:2](F)(F)O1.[FH:3]
bonds: broken N1–H4, C2–F3; formed N1–C2, F3–H4
reaction energy: 0.7 kcal/mol

reactant: COC[CH:2](C=[CH2:1])[O:3]C(C)=[NH:4]
product: COC/[CH:2]=C/[CH2:1][NH:4]C(C)=[O:3]
bonds: broken C2–O3; formed C1–N4
reaction energy: -15.5 kcal/mol

reactant: COCC(OC(C)=[NH:3])[CH:2]=[CH2:1]
product: COC[C@H]1OC(C)=[N:3][C@@H:2]1[CH3:1]
bonds: broken N3–H4; formed C1–H4, C2–N3
reaction energy: -20.2 kcal/mol

reactant: C=C[CH:1]([O:2]C(C)=N)[CH2:3]OC
product: C=C/[CH:1]=[CH:3]/OC.CC(=N)[OH:2]
bonds: broken C1–O2, C3–H4; formed O2–H4
reaction energy: 5.6 kcal/mol

reactant: C=CC(COC)[O:1][C:2](=N)[CH3:3]
product: C=CC(COC)[OH:1].N=[C:2]=[CH2:3]
bonds: broken O1–C2, C3–H4; formed O1–H4
reaction energy: 35.6 kcal/mol

reactant: C=CC(COC)OC(=[NH:1])[CH3:2]
product: C=CC(COC)OC([NH2:1])=[CH2:2]
bonds: broken C2–H3; formed N1–H3
reaction energy: 12.4 kcal/mol

reactant: CC([O:3][CH:2](C=[CH2:1])C1CC1)=[NH:4]
product: CC(=[O:3])[NH:4][CH2:1]/C=[CH:2]/C1CC1
bonds: broken C2–O3; formed C1–N4
reaction energy: -15.6 kcal/mol

reactant: C=C[CH:1]([O:2]C(C)=[NH:3])[CH:4]1C[CH2:5]1
product: C=C/[CH:1]=[CH:4]\C[CH2:5][NH:3]C(C)=[O:2]
bonds: broken C1–O2, C4–C5; formed N3–C5
reaction energy: -25.6 kcal/mol

reactant: C=CC(OC(C)=N)[CH:1]1[CH2:2][CH2:3]1
product: C=CC(OC(C)=N)[C:1](=[CH2:2])[CH3:3]
bonds: broken C1–H4, C2–C3; formed C3–H4
reaction energy: -7.6 kcal/mol

reactant: C=CC(OC(C)=N)[CH:1]1[CH2:2][CH2:3]1
product: C=CC(OC(C)=N)[CH2:1][CH:2]=[CH2:3]
bonds: broken C1–C3, C2–H4; formed C1–H4
reaction energy: -5.5 kcal/mol